Loss of hydrogen bromide: 12 computed examples (electronic energies, gas phase; products apart; closed-shell steps only; from a machine-learned potential, ±0.6 kcal/mol)

(barrier, reaction energy; kcal/mol)
C[C@H]1CB(S)[C@]1(F)[C@@H](O)Br | Br.C[C@H]1CB(S)[C@]1(F)C=O | 27 | 15
C[C@H](CCl)[C@@](C)(O)Br | Br.CC(=O)C(C)CCl | 29 | 9
CSC(O)(Br)CN | Br.CS/C(O)=C/N | 32 | 16
C=CNCC(C)(Br)SC | Br.C=CNCC(=C)SC | 32 | 20
CC/C(O)=C(/C)CBr | Br.C=C(C)C(=O)CC | 34 | 8
CCC(Br)(Br)COC | Br.CC/C(Br)=C/OC | 52 | 17
CCC(Br)(Br)COC | Br.C/C=C(/Br)COC | 53 | 20
C[SiH2]C(S)CBr | Br.C=C(S)[SiH2]C | 55 | 18
CCC(C)(Br)C(=O)/C(Cl)=C/F | Br.C=C(CC)C(=O)/C(Cl)=C/F | 58 | 18
C/C(Br)=C(/F)[C@@H]1C[C@@H](C)C1 | Br.C=C=C(F)[C@@H]1C[C@@H](C)C1 | 73 | 35
C[C@]1(S)C[C@@H]1Br | Br.CC1(S)C=C1 | 74 | 44
C[C@]1(S)C[C@@H]1Br | Br.C[C@]12C[C@H]1S2 | 104 | 32